Isomers, calculated energies in kcal/mol (electronic energies, gas phase; best shapes found; from a machine-learned potential)

isomer,energy
C/N=N/CCN,0.0
CN/N=C/CN,0.3 ± 0.4
CNN/C=C/N,9.8 ± 0.4
CN/N=[C-]/C[NH3+],64.9 ± 0.4

isomer,energy
C[C@@]1(F)CCC[C@@H]1Cl,0.0
C[C@@H]1CCC[C@@]1(F)Cl,0.3 ± 0.6
C[C@@H]1CC[C@@H](Cl)[C@H]1F,4.5 ± 0.6

isomer,energy
C=C(N)C(=O)OC(C)=O,0.0
CC(=N)C(=O)OC(C)=O,0.2 ± 0.6
C=C(O)OC(=O)C(=C)N,19.0 ± 0.6
CC(=O)OCC(N)=C=O,21.2 ± 0.6
CC(=O)OC1(O)CC1=N,40.9 ± 0.6

isomer,energy
COC(C)(C)C12O[PH]1=C2C,0.0
COC(C)(C)C(=O)C(C)=P,1.3 ± 0.7
COC(C)(C)C1=[O+][P-]C1C,29.9 ± 2.1

isomer,energy
CC(=O)N/N=C(\Cl)Br,0.0
CC(=O)C(Cl)(Br)N=N,19.3 ± 0.6
C[C@@]1(O)N=N[C@]1(Cl)Br,25.6 ± 0.6
CC(=O)/C(Cl)=N\NBr,28.8 ± 0.6
C=C(O)C(Cl)(Br)N=N,30.4 ± 0.6

isomer,energy
O=N[C@H](O)[C@@H]1CS1,0.0
O=NC(O)/C=C/S,6.7 ± 0.5
O/N=C1/OC1CS,13.6 ± 0.5
[O-][N+]1=COC1CS,15.3 ± 0.5
O=N[C@@H]1O[C@H]1CS,18.0 ± 0.5